Easiest reactions found, calculated (electronic energies, gas phase; products apart, ions in contact; closed-shell steps only)

reactant: OB(O)COC(=S)Cc1ccccc1
product: O=CB(O)O.S=CCc1ccccc1
barrier: 71.5 ± 1.0 kcal/mol
reaction energy: 28.8 ± 1.0 kcal/mol

* * *

reactant: CCCC(=S)OCN(C)C
product: CCCC=S.CN(C)C=O
barrier: 56.0 ± 0.7 kcal/mol
reaction energy: 3.5 ± 0.7 kcal/mol

reactant: CCCC(=S)OCN(C)C
product: C=C.C=C(S)OCN(C)C
barrier: 64.2 ± 0.7 kcal/mol
reaction energy: 42.8 ± 0.7 kcal/mol

reactant: CCCC(=S)OCN(C)C
product: CC/C=C(\S)OCN(C)C
barrier: 65.4 ± 0.7 kcal/mol
reaction energy: 13.5 ± 0.7 kcal/mol

reactant: CCCC(=S)OCN(C)C
product: CCCC1(S)CN(C)CO1
barrier: 66.9 ± 0.7 kcal/mol
reaction energy: -2.5 ± 0.7 kcal/mol

reactant: CCCC(=S)OCN(C)C
product: CCC=C=S.CN(C)CO
barrier: 74.7 ± 0.7 kcal/mol
reaction energy: 32.2 ± 0.7 kcal/mol

reactant: CCCC(=S)OCN(C)C
product: C=NC.CCCC(=S)OC
barrier: 83.1 ± 0.7 kcal/mol
reaction energy: 17.3 ± 0.7 kcal/mol

* * *

reactant: CS(=O)COC(=S)CC(F)F
product: C[S+](O)CO/C([S-])=C\C(F)F
barrier: 45.5 ± 0.8 kcal/mol
reaction energy: 30.0 ± 0.8 kcal/mol

reactant: CS(=O)COC(=S)CC(F)F
product: [CH2-][S+]1COC(S)(CC(F)F)O1
barrier: 49.4 ± 0.8 kcal/mol
reaction energy: 23.0 ± 0.8 kcal/mol

reactant: CS(=O)COC(=S)CC(F)F
product: [CH2-][S+](O)COC(=S)CC(F)F
barrier: 50.3 ± 0.8 kcal/mol
reaction energy: 27.3 ± 0.8 kcal/mol

reactant: CS(=O)COC(=S)CC(F)F
product: C[S+]1[CH-]OC(S)(CC(F)F)O1
barrier: 55.4 ± 0.8 kcal/mol
reaction energy: 54.7 ± 0.8 kcal/mol

reactant: CS(=O)COC(=S)CC(F)F
product: C[S+](O)[CH-]OC(=S)CC(F)F
barrier: 57.0 ± 0.8 kcal/mol
reaction energy: 27.2 ± 0.8 kcal/mol

reactant: CS(=O)COC(=S)CC(F)F
product: CS(=O)CO/C(S)=C/C(F)F
barrier: 64.5 ± 0.8 kcal/mol
reaction energy: 13.6 ± 0.8 kcal/mol

reactant: CS(=O)COC(=S)CC(F)F
product: CS(=O)COC(=S)/C=C/F.F
barrier: 72.1 ± 0.8 kcal/mol
reaction energy: 18.3 ± 0.8 kcal/mol

* * *

reactant: CCCC(=S)OCCc1ccccc1
product: CCCC=S.O=CCc1ccccc1
barrier: 71.2 ± 1.0 kcal/mol
reaction energy: 24.0 ± 1.0 kcal/mol

* * *

reactant: CP(C)COC(=S)Cc1ccco1
product: C=C1OC=CC1CP(C)C.O=C=S
barrier: 68.7 ± 0.9 kcal/mol
reaction energy: -4.2 ± 0.9 kcal/mol

reactant: CP(C)COC(=S)Cc1ccco1
product: CP(C)CO.S=C=Cc1ccco1
barrier: 80.5 ± 0.9 kcal/mol
reaction energy: 31.8 ± 0.9 kcal/mol

reactant: CP(C)COC(=S)Cc1ccco1
product: CP(C)COC(=S)/C=C1\C=CCO1
barrier: 87.0 ± 0.9 kcal/mol
reaction energy: 7.9 ± 0.9 kcal/mol

reactant: CP(C)COC(=S)Cc1ccco1
product: CP(C)COC(=S)C=C=C/C=C\O
barrier: 91.5 ± 0.9 kcal/mol
reaction energy: 36.4 ± 0.9 kcal/mol

reactant: CP(C)COC(=S)Cc1ccco1
product: CP(CO)CC(=S)Cc1ccco1
barrier: 96.9 ± 0.9 kcal/mol
reaction energy: 5.5 ± 0.9 kcal/mol

* * *

reactant: CS(=O)(=O)COC(=S)Cc1ccccc1
product: CS(=O)(O)=COC(=S)Cc1ccccc1
barrier: 64.2 ± 1.1 kcal/mol
reaction energy: 50.4 ± 1.1 kcal/mol

* * *

reactant: C#CCCC(=S)OCc1cccs1
product: C=C=CSC(=C)OCc1cccs1
barrier: 40.1 ± 0.9 kcal/mol
reaction energy: 17.3 ± 0.9 kcal/mol

reactant: C#CCCC(=S)OCc1cccs1
product: C#CC/C=C(/S)OCc1cccs1
barrier: 62.1 ± 0.9 kcal/mol
reaction energy: 17.4 ± 0.9 kcal/mol

reactant: C#CCCC(=S)OCc1cccs1
product: C1=CCC(OCc2cccs2)SC=1
barrier: 68.2 ± 0.9 kcal/mol
reaction energy: 19.0 ± 0.9 kcal/mol

reactant: C#CCCC(=S)OCc1cccs1
product: C#CCC=C=S.OCc1cccs1
barrier: 81.4 ± 0.9 kcal/mol
reaction energy: 36.1 ± 0.9 kcal/mol

reactant: C#CCCC(=S)OCc1cccs1
product: SC1(OCc2cccs2)C=C=CC1
barrier: 83.9 ± 0.9 kcal/mol
reaction energy: 48.8 ± 0.9 kcal/mol

* * *

reactant: COc1ccc(COC(C)=S)cc1
product: CC=S.COc1ccc(C=O)cc1
barrier: 65.2 ± 0.9 kcal/mol
reaction energy: 18.2 ± 0.9 kcal/mol

* * *

reactant: COCOC(=S)CNC(C)=O
product: COCO/C([S-])=C/[NH+]=C(/C)O
barrier: 38.4 ± 0.8 kcal/mol
reaction energy: 28.7 ± 0.8 kcal/mol

reactant: COCOC(=S)CNC(C)=O
product: CC(=O)NCC=S.COC=O
barrier: 62.6 ± 0.8 kcal/mol
reaction energy: 3.5 ± 0.8 kcal/mol

reactant: COCOC(=S)CNC(C)=O
product: C=C(O)NCC(=S)OCOC
barrier: 79.7 ± 0.8 kcal/mol
reaction energy: 27.6 ± 0.8 kcal/mol

reactant: COCOC(=S)CNC(C)=O
product: C.CC(=O)NCC(=S)OC=O
barrier: 95.1 ± 2.1 kcal/mol
reaction energy: -2.2 ± 0.8 kcal/mol

* * *

reactant: O=[N+]([O-])COC(=S)Cc1ccc(Cl)cc1
product: C=O.O=NSC(=O)Cc1ccc(Cl)cc1
barrier: 50.5 ± 1.1 kcal/mol
reaction energy: 2.4 ± 1.1 kcal/mol

reactant: O=[N+]([O-])COC(=S)Cc1ccc(Cl)cc1
product: C=O.O=NO.S=C=Cc1ccc(Cl)cc1
barrier: 54.2 ± 1.1 kcal/mol
reaction energy: 40.6 ± 1.1 kcal/mol

reactant: O=[N+]([O-])COC(=S)Cc1ccc(Cl)cc1
product: C=O.O=NOC(=S)Cc1ccc(Cl)cc1
barrier: 57.7 ± 1.1 kcal/mol
reaction energy: 20.5 ± 1.1 kcal/mol

reactant: O=[N+]([O-])COC(=S)Cc1ccc(Cl)cc1
product: O=NOCOC(=S)Cc1ccc(Cl)cc1
barrier: 63.0 ± 1.1 kcal/mol
reaction energy: -2.9 ± 1.1 kcal/mol

reactant: O=[N+]([O-])COC(=S)Cc1ccc(Cl)cc1
product: O=NCOC(Cc1ccc(Cl)cc1)=S=O
barrier: 64.4 ± 2.3 kcal/mol
reaction energy: 14.5 ± 1.1 kcal/mol

reactant: O=[N+]([O-])COC(=S)Cc1ccc(Cl)cc1
product: [O-]/[N+](O)=C\OC(=S)Cc1ccc(Cl)cc1
barrier: 71.6 ± 1.1 kcal/mol
reaction energy: 17.7 ± 1.1 kcal/mol

reactant: O=[N+]([O-])COC(=S)Cc1ccc(Cl)cc1
product: C=O.O=N[O-].[S+]#CCc1ccc(Cl)cc1
barrier: 84.4 ± 2.3 kcal/mol
reaction energy: 73.5 ± 2.3 kcal/mol

* * *

reactant: COc1ccc(COC(=S)CC(=O)O)cc1
product: C=C1C=CC(OC)=CC1SC(=O)CC(=O)O
barrier: 41.4 ± 1.1 kcal/mol
reaction energy: 15.6 ± 1.1 kcal/mol

* * *

reactant: CC(=S)OCc1ccncc1
product: C=C1C=CN=CC1SC(C)=O
barrier: 43.8 ± 0.8 kcal/mol
reaction energy: 15.8 ± 0.8 kcal/mol

reactant: CC(=S)OCc1ccncc1
product: C=C(S)OCc1ccncc1
barrier: 65.1 ± 0.8 kcal/mol
reaction energy: 17.3 ± 0.8 kcal/mol

reactant: CC(=S)OCc1ccncc1
product: CC=S.O=Cc1ccncc1
barrier: 67.7 ± 0.8 kcal/mol
reaction energy: 20.9 ± 0.8 kcal/mol

reactant: CC(=S)OCc1ccncc1
product: C[C@@]12OCC3=C[C@@H]1N=C[C@H]3S2
barrier: 76.2 ± 0.9 kcal/mol
reaction energy: 72.1 ± 0.8 kcal/mol

reactant: CC(=S)OCc1ccncc1
product: C=C=S.OCc1ccncc1
barrier: 78.2 ± 0.8 kcal/mol
reaction energy: 35.1 ± 0.8 kcal/mol